Addition, calculated (gas phase, electronic energies; relative to separate molecules; machine-learned potential)

(barrier, reaction energy; eV)
CC(=O)C=O.CCO | CCOC(O)C(C)=O | 1.31 ± 0.01 | -0.79 ± 0.01
CC#CC=O.[SiH4] | CC=C=CO[SiH3] | 1.41 ± 0.02 | -1.81 ± 0.02
C=CO.c1coc(C2CC2)c1 | O=CCC1C=C(C2CC2)OC1 | 1.53 ± 0.02 | -0.56 ± 0.02
C=C(N)PF.CC1N=CCS1 | CC1SCCN1C/C(N)=P\F | 1.60 ± 0.03 | -0.63 ± 0.03
C=CN(C)C.OCCc1ccco1 | C[C@H]([C@H]1C=CO/C1=C\CO)N(C)C | 1.66 ± 0.04 | -0.07 ± 0.04
BC.O=C(O)c1ccco1 | CBC1C=COC1=C(O)O | 2.09 ± 0.03 | 0.44 ± 0.03